Calculated relative energies of isomers, kJ/mol (gas phase, no zero-point energy; best shapes found; ±2 kJ/mol)

| isomer | energy |
|---|---|
| O=C(O)C(=O)CCl | 0 |
| O=CC(Cl)C(=O)O | 17 |
| O=C(O)C1(Cl)CO1 | 96 |
| O=C1OC1(Cl)CO | 146 |
| O[C@@]12OC[C@]1(Cl)O2 | 248 |

---

| isomer | energy |
|---|---|
| CO[C@@H](C)[C@@H](C)COC(C)=O | 0 |
| CO[C@@H](C)[C@@](C)(CO)C(C)=O | 50 |
| CO[C@@H](C)[C@@]1(C)CO[C@@]1(C)O | 93 |